Computed reactions, easiest found (gas phase, electronic energies; reactants and products apart; closed-shell steps only; from a machine-learned potential, ±3 kJ/mol)

C[C@H]1C(F)=C(O)N(C)[C@@H]1N
→ CC1C(F)=C([O-])[NH+](C)C1N: reaction energy 61 kJ/mol; barrier 205 kJ/mol
→ Cc1cn(C)c(O)c1F.N: reaction energy 1 kJ/mol; barrier 293 kJ/mol
→ CC/C(F)=C(/O)N(C)C=N: reaction energy 18 kJ/mol; barrier 415 kJ/mol

---

ClCC1=NN1.O=C1OC(=O)C1=S
→ O=C=C1SN2NC2(CCl)OC1=O: reaction energy -155 kJ/mol; barrier 48 kJ/mol
→ O=C1OC(O)(N2N=C2CCl)C1=S: reaction energy -48 kJ/mol; barrier 65 kJ/mol
→ O=C1OC(O)(N2N/C2=C\Cl)C1=S: reaction energy -43 kJ/mol; barrier 129 kJ/mol

---

CC(=N)C#CBr.CON=C=N
→ CON(C#N)/C(=C/Br)C(C)=N: reaction energy -179 kJ/mol; barrier 121 kJ/mol

---

CC[C@H]1NC=N[C@H]1C#N
→ C/C=C/N/C=N\C=C=N: reaction energy 191 kJ/mol; barrier 275 kJ/mol
→ C#N.CCC1C=NC=N1: reaction energy 93 kJ/mol; barrier 276 kJ/mol
→ CC[C@H]1N[C]N[C@H]1C#N: reaction energy 97 kJ/mol; barrier 291 kJ/mol
→ CCC1NC=[NH+][C-]1C#N: reaction energy 139 kJ/mol; barrier 292 kJ/mol

---

C/N=C1/OC(C)(C)C1C
→ CC=C(C)C.CN=C=O: reaction energy 0 kJ/mol; barrier 188 kJ/mol

---

CCON(C)C#COSC
→ CC=O.CN=C=COSC: reaction energy -190 kJ/mol; barrier 93 kJ/mol
→ CCOC(=C=NC)OSC: reaction energy -212 kJ/mol; barrier 163 kJ/mol

---

CC1=C(N)CCOC1(O)S
→ CC1=C(N)CCOC1=O.S: reaction energy -30 kJ/mol; barrier 94 kJ/mol
→ CC1=C(O)OCC=C1N.S: reaction energy 73 kJ/mol; barrier 129 kJ/mol
→ C/C(C(O)=S)=C(\N)CCO: reaction energy -11 kJ/mol; barrier 150 kJ/mol
→ CC1=C(N)CCOC1=S.O: reaction energy -1 kJ/mol; barrier 161 kJ/mol
→ C/C(C(=O)S)=C(\N)CCO: reaction energy -23 kJ/mol; barrier 191 kJ/mol
→ CC1=C(S)OCC=C1N.O: reaction energy 66 kJ/mol; barrier 234 kJ/mol

---

OC1(CSS)CS1
→ O=C(CS)CSS: reaction energy -25 kJ/mol; barrier 125 kJ/mol
→ O/C(=C\SS)CS: reaction energy -8 kJ/mol; barrier 184 kJ/mol
→ O/C(=C/S)CSS: reaction energy 7 kJ/mol; barrier 188 kJ/mol